Retro-[2+2] cycloaddition: 10 computed examples (gas phase, no zero-point energy; products apart; closed-shell steps only)

(barrier, reaction energy; kJ/mol)
CC1NCN1CO → C/C=N/CO.C=N: 219 ± 2, 30 ± 2
C[C@@H](CN)[C@]1(C)N[C@H](O)O1 → CC(=O)C(C)CN.N=CO: 187 ± 3, 1 ± 3
N=C[C@@H]1CO[C@H]1N → C=CC=N.NC=O: 132 ± 2, -40 ± 2
CC1NCN1CO → C=NCO.CC=N: 192 ± 2, 30 ± 2
CC1NCN1CO → C/C=N\CO.C=N: 207 ± 2, 42 ± 2
C/C=C1\C(O)SN1C → CC=C=NC.OC=S: 187 ± 2, 25 ± 2
O=C=NN1OCO1 → C=O.O=C=NN=O: 97 ± 9, -144 ± 2
C=C1CSC1(C)C → C=C=C.CC(C)=S: 261 ± 2, 146 ± 2
ClCC1CC=N1 → C#N.C=CCCl: 212 ± 9, 9 ± 2
C[C@@]1(ON)CO[C@@H]1N → C/C(=C/N)ON.C=O: 181 ± 2, 72 ± 2